Isomers, calculated energies in kcal/mol (gas phase, no zero-point energy; best shapes found; from a machine-learned potential)

CCS[C@@H]1SC(=O)[C@@H]1C < CCSC(=O)C(C)C=S < CCSC(=S)C(C)C=O < CCSC(S)C(C)=C=O < CCSC1SC(O)=C1C
0, 5 ± 1, 6 ± 1, 20 ± 1, 21 ± 1

C/C=C(/C)[SiH](O)S < CC[SiH](S)C(C)=O < C[C@H](O)[C@H](C)[SiH]=S < CCC(C)(O)[SiH]=S < C[C@@H]1[Si@H](S)[C@@]1(C)O
0, 29 ± 1, 39 ± 1, 41 ± 1, 58 ± 1

C=C(N)C(C)(/C=C/C)OC ≈ CC[C@@H]1CC(=N)[C@]1(C)OC < C=C(N)[C@@]1(C)[C@H](C)[C@H]1OC < C=C1N[C@@H](CC)[C@@]1(C)OC
0, 0, 7 ± 1, 8 ± 1

C#C[C-](C)[N+]#CN=C < C=NC1=C=CC(C)=N1 < C=NC1=NC(C)=C=C1 < CC1=C=CC2=NCN12
0, 1 ± 2, 2 ± 2, 15 ± 2